Lowest calculated barriers found (gas phase, no zero-point energy; reactants and products apart; closed-shell steps only; from a machine-learned potential)

Start: C[C@@H]1CCC[C@@]1(Cl)CN

| product | reaction energy (eV) | barrier (eV) | kind |
|---|---|---|---|
| CC1CCC/C1=C/N.Cl | 0.75 ± 0.03 | 2.24 ± 0.03 | loss of hydrogen chloride |
| C[C@@]1(Cl)CCC[C@@H]1CN | 0.04 ± 0.03 | 2.41 ± 0.03 |  |
| CCC/C(C)=C(\Cl)CN | 0.77 ± 0.03 | 3.87 ± 0.09 |  |
| C=N.C[C@@H]1CCC[C@@H]1Cl | 1.10 ± 0.03 | 4.65 ± 0.03 |  |
| C[C@@H]1CCCC[C@]1(N)Cl | -0.44 ± 0.03 | 5.31 ± 0.03 |  |

---

Start: C[C@H]1C[C@H](CN)C1

| product | reaction energy (eV) | barrier (eV) | kind |
|---|---|---|---|
| C=CC.C=CCN | 0.95 ± 0.02 | 2.91 ± 0.09 | retro-[2+2] cycloaddition |
| C=C1CC(C)C1.N | 0.63 ± 0.02 | 3.33 ± 0.02 | loss of ammonia |
| C=N.CC1CCC1 | 1.00 ± 0.02 | 4.57 ± 0.02 |  |

---

Start: COC1=NOC1.NN/C=C(/N)S

| product | reaction energy (eV) | barrier (eV) | kind |
|---|---|---|---|
| CO[C@@]1([C@H](NN)C(N)=S)CON1 | -1.19 ± 0.04 | 0.63 ± 0.04 | addition |
| CO[C@@H]1CON1[C@@H](NN)C(N)=S | -1.10 ± 0.04 | 0.99 ± 0.04 | addition |
| COC1=NOC1.N[NH2+]/C=C(/N)[S-] | 0.22 ± 0.04 | 1.21 ± 0.04 | hydrogen shift, carried by another molecule |
| CO[C@@]1([C@H](NN)C(=N)S)CON1 | -0.69 ± 0.04 | 1.24 ± 0.04 | addition |
| CO[C@@]1([C@@H](NN)C(=N)S)CON1 | -0.84 ± 0.04 | 1.34 ± 0.04 | addition |
| CO[C@@H]1CON1[C@H](NN)C(=N)S | -0.63 ± 0.04 | 1.51 ± 0.04 | addition |
| CO.NN/C=C(/N)SC1=NOC1 | -0.01 ± 0.04 | 2.40 ± 0.04 |  |

---

Start: C=C1O[SiH2]1

| product | reaction energy (eV) | barrier (eV) | kind |
|---|---|---|---|
| C=C[O+]=[SiH-] | -0.18 ± 0.01 | 1.77 ± 0.01 |  |
| C#C[SiH2]O | -1.19 ± 0.01 | 1.97 ± 0.01 |  |
| O=C1C[SiH2]1 | 0.81 ± 0.01 | 1.97 ± 0.09 | [1,3] shift of a group |
| C=C1[OH+][SiH-]1 | 1.36 ± 0.01 | 2.59 ± 0.01 | [1,2] hydrogen shift |

---

Start: C=C[C@@](C)(P)[C@](C)(C=C)CBr

| product | reaction energy (eV) | barrier (eV) | kind |
|---|---|---|---|
| C/C(P)=C\CC/C=C(\C)CBr | -0.44 ± 0.03 | 1.84 ± 0.04 | [3,3] sigmatropic shift |
| C/C=C(\C)CBr.C=CC(C)=P | 0.30 ± 0.03 | 2.06 ± 0.03 |  |
| C/C=C(/C)CBr.C=CC(=C)P | 0.48 ± 0.03 | 2.26 ± 0.03 |  |
| C=C[C@@]1(C)PCC[C@]1(C)CBr | -1.17 ± 0.03 | 3.64 ± 0.03 |  |

---

Start: NS[C@@H]1C[C@H](Cl)C[C@H]1N

| product | reaction energy (eV) | barrier (eV) | kind |
|---|---|---|---|
| Cl.NS[C@@H]1CC=C[C@H]1N | 0.80 ± 0.03 | 2.33 ± 0.03 | loss of hydrogen chloride |
| N.N[C@@H]1C[C@@H](Cl)CC1=S | 0.23 ± 0.03 | 2.50 ± 0.03 | loss of ammonia |
| Cl.NS[C@@H]1C=CC[C@H]1N | 0.85 ± 0.03 | 2.53 ± 0.03 | loss of hydrogen chloride |
| N.NSC1=CCC(Cl)C1 | 0.56 ± 0.03 | 2.83 ± 0.03 | loss of ammonia |
| NS.N[C@H]1C=C[C@H](Cl)C1 | 1.12 ± 0.03 | 3.50 ± 0.03 |  |